Calculated reaction energies (gas phase, no zero-point energy; products apart)

CSC1(Cl)C=C(C)O[SiH2]C=N1
- C=S.CC1C=C(Cl)N=C[SiH2]O1: energy change 26.7 ± 0.8 kcal/mol
- C=C1O[SiH2]CN2[C@H]1[C@]2(Cl)SC: energy change 16.2 ± 0.8 kcal/mol
- C=C=CC(Cl)(/N=C\[SiH2]O)SC: energy change 23.4 ± 0.8 kcal/mol

CNO/C=C(/ON)C(=O)Cl
- C=N.NOC(C=O)C(=O)Cl: energy change -22.9 ± 0.7 kcal/mol

C[C@]1(Cl)OC[C@H](N)S1
- C=C1OCC(N)S1.Cl: energy change 18.9 ± 0.6 kcal/mol  (loss of hydrogen chloride)
- CC(S)(Cl)O/C=C/N: energy change 22.3 ± 0.6 kcal/mol
- CC(S)(Cl)OCC=N: energy change 19.3 ± 0.6 kcal/mol
- C=C(Cl)OCC(N)S: energy change 23.4 ± 0.6 kcal/mol
- CC(=O)SC(N)CCl: energy change -7.0 ± 0.6 kcal/mol
- C[C@]1(Cl)O[CH-][C@H]([NH3+])S1: energy change 67.7 ± 0.6 kcal/mol  ([1,3] hydrogen shift)
- C=C(Cl)SC(N)CO: energy change 17.6 ± 0.6 kcal/mol

CCC(=C=S)SN
- CC/C(=C\[S-])[S+]=N: energy change 6.5 ± 0.5 kcal/mol  ([1,4] hydrogen shift)
- CCC#CS.N=S: energy change 54.4 ± 2.1 kcal/mol
- C=C.NSC#CS: energy change 43.2 ± 0.5 kcal/mol  (loss of ethylene)
- C/C=C(/C=S)SN: energy change -4.2 ± 0.5 kcal/mol  ([1,3] hydrogen shift)
- CCC1([C-]=S)[NH2+]S1: energy change 63.0 ± 0.5 kcal/mol  (ring closure (ring of 3))